Easiest reactions found, calculated (electronic energies, gas phase; reactants and products apart; machine-learned potential, ±0.6 kcal/mol)

reaction, reaction energy, barrier (kcal/mol)
CC/C(Cl)=C/N.N=C1CNN1>>CC[C@](Cl)(C=N)[C@]1(N)CNN1,-13,29
CC/C(Cl)=C/N.N=C1CNN1>>CC/C(Cl)=C/NC1(N)CNN1,-14,48
CC/C(Cl)=C/N.N=C1CNN1>>CCC(Cl)(CN)NC1=CNN1,-5,53
CC/C(Cl)=C/N.N=C1CNN1>>CC[C@](Cl)(C=N)N[C@@H]1CNN1,-8,57
C=C1B/C1=C/OC(=N)NN>>C=C1B/C1=C/NC(=O)NN,-25,33
C=C1B/C1=C/OC(=N)NN>>N=C1OC=C2[BH-]=C2C[NH+]1N,19,33
C=C1B/C1=C/OC(=N)NN>>C=C1BC1C=O.N#CNN,14,41
C=C1B/C1=C/OC(=N)NN>>C=C1B/C1=C/O/C(N)=N\N,1,51
C=C1B/C1=C/OC(=N)NN>>C=C1B/C1=C/O.N=C=NN,24,55
CCN(C=N)C1=CN1N>>CCN(C=N)C1(N)C=N1,-46,35
CCN(C=N)C1=CN1N>>CCN(C=N)C1=[N+]([NH-])C1,5,56
CCN(C=N)C1=CN1N>>C=C.N=C/N=C1\CN1N,3,63
CC(C)(O)NCCO>>CC(C)=O.NCCO,9,42
CC(C)(O)NCCO>>CC(C)=NCCO.O,10,52
CC(C)(O)NCCO>>C=C(C)NCCO.O,16,53
CC(C)(O)NCCO>>C.CC(=O)NCCO,-8,74
CC(C)(O)NCCO>>CC(C)(O)[NH2+]C[CH-]O,74,76
CC(C)(O)NCCO>>C=O.CNC(C)(C)O,22,95
CC1CCS1.NCC1=C(N)C1>>C[C@H](S)CC[C@@]1(CN)CC1=N,-35,47
C[C@H](C(=O)O)[C@H](O)OCl>>CC=C(O)O.O=COCl,34,44
C[C@H](C(=O)O)[C@H](O)OCl>>CC(C=O)C(=O)O.OCl,18,48
C[C@H](C(=O)O)[C@H](O)OCl>>C[C@@H]1C(=O)O[C@@H]1OCl.O,25,60
C#CC(=C)N=O>>C#CC1=NOC1,-1,36
C#CC(=C)N=O>>C=C=C=CN=O,8,43
C#CC(=C)N=O>>C#CC12CN1O2,27,66
C#CC(=C)N=O>>O/N=C1/C2=CC21,37,76
CN1NN=C1SN.CN=C1CC1>>CNC1(C2(SN)N=NN2C)CC1,-36,23
CN1NN=C1SN.CN=C1CC1>>CN1N=NC1(SN)N(C)C1CC1,-32,38